Computed reactions and their energies (gas phase, electronic energies; reactants and products apart; closed-shell steps only; ±3 kJ/mol)

CCOC(=O)N1CCCN1
1. C=C.O=C(O)N1CCCN1; reaction energy 73 kJ/mol
2. CCOC(=O)N1C[CH-]C[NH2+]1; reaction energy 299 kJ/mol
3. C/C=N\C(=O)OCC.C=N; reaction energy 60 kJ/mol
4. C=NN(CC)C(=O)OCC; reaction energy 34 kJ/mol
5. CCOCCCNN=C=O; reaction energy 117 kJ/mol


C/N=C\C(=C=O)NOC
1. C/N=C\C(=N)C=O.C=O; reaction energy -105 kJ/mol


CN1[C@@H](O)[C@@H]1F.OC1=CNC1
1. CN1[C@@H](O)[C@@H]1F.O=C1CNC1; reaction energy -71 kJ/mol


CC(C)CN(C)CF
1. C=NCC(C)C.CF; reaction energy 87 kJ/mol